[1,2] shift of a group: 12 computed examples (gas phase, no zero-point energy; closed-shell steps only; machine-learned potential)

barrier in kJ/mol
- CC1=NCB[C@]2(N)CO[C@H]12 → CC1=NC[BH-]2COC1C2=[NH2+]: 27 ± 3
- CC1=NCB[C@]2(N)CO[C@H]12 → CC1=NC[BH-]2C(=[NH2+])COC21: 37 ± 3
- BC(CC)NN → CC[BH2-]/C=[NH+]\N: 45 ± 2
- C[C@]12CC(=C[C@]1(C)Cl)O2 → C[C@@]12C[C@@H]([C]O1)[C@]2(C)Cl: 62 ± 3
- C/C=C1\[SiH2]SC1(S)SC → C/C=C1\[SiH2]S[S+](C)[C-]1S: 109 ± 3
- CC(=O)C(=O)N=O → CC(=O)[N+]([O-])=C=O: 124 ± 9
- C/C=C\CN/[Si-]=[NH+]/O → C/C=C\CN[Si](=N)O: 152 ± 9
- C[C@H]1N=N[C@@H]1[SiH3] → CC1[CH-][N+]([SiH3])=N1: 155 ± 2
- CCC(P)(Br)C(C)(O)O → CCC(=[PH2]Br)C(C)(O)O: 192 ± 3
- BC1=C(F)N(C)NC1 → [BH2-]=C1C[NH+]=NC1(C)F: 229 ± 2
- C=CC1=C(C#N)C1 → [C-]#[N+]C1=C(C=C)C1: 257 ± 2
- CC(C)C(=O)C1=NNCC1C → CC1[C]N(C(=O)C(C)C)NC1: 265 ± 3